Computed reactions, easiest found (gas phase, electronic energies; reactants and products apart; closed-shell steps only)

reaction, barrier, reaction energy (kcal/mol)
CC#CCOP(=O)(O)OP(=O)(O)O>>C=C=C(C)OP(=O)(O)OP(=O)(O)O  35.4 ± 0.9  -1.9 ± 0.9
CC1=C=C(S)C(F)CS1>>CC1=CC(=S)C(F)CS1  29.3 ± 0.6  -38.2 ± 0.6
CC1=C=C(S)C(F)CS1>>CC#CC(=S)C(F)CS  34.1 ± 0.7  0.8 ± 0.6
CC1=C=C(S)C(F)CS1>>C=S.CC#C/C(S)=C/F  40.0 ± 0.7  30.6 ± 0.7
CC1=C=C(S)C(F)CS1>>C=CF.CC(=S)C#CS  47.5 ± 0.6  25.5 ± 0.6
CC1=C=C(S)C(F)CS1>>CC#C[C@@H](S)[C@H](F)C=S  57.9 ± 0.6  6.6 ± 0.6
CC1=C=C(S)C(F)CS1>>CC1=C=C(S)C=CS1.F  61.6 ± 0.6  10.8 ± 0.6
CC1=C=C(S)C(F)CS1>>CC#C[C@@H](S)[C@@H](F)C=S  61.8 ± 0.7  7.9 ± 0.6
CBOC1C=NCS1>>CBSC/N=C\C=O  41.3 ± 0.6  29.5 ± 0.6
CBOC1C=NCS1>>CB1OC2CN1CS2  48.0 ± 0.6  -21.7 ± 0.6
CBOC1C=NCS1>>C=NC(C=S)OBC  54.9 ± 0.6  20.0 ± 0.6
CBOC1C=NCS1>>CBO.c1cscn1  55.7 ± 0.6  -8.7 ± 0.6
CBOC1C=NCS1>>C=NCC(=S)OBC  64.5 ± 0.6  16.0 ± 0.6
CBOC1C=NCS1>>C=N/C=C(\S)OBC  69.5 ± 0.6  19.6 ± 0.6
CC#CSCS.CCCC(=S)S>>CCCC(=S)S/C(C)=C/SCS  25.5 ± 0.8  -37.9 ± 0.8
CC#CSCS.CCCC(=S)S>>C=C=C(SCS)C(S)(S)CCC  33.0 ± 0.8  -10.8 ± 0.8
C#CC(=S)C(O)CC#N>>C=C=C=S.N#C/C=C/O  56.8 ± 0.6  23.1 ± 0.6
C#CC(=S)C(O)CC#N>>C#CC(=S)/C=C/C#N.O  63.2 ± 0.6  11.8 ± 0.6
C#CC(=S)C(O)CC#N>>C=C1OC(CC#N)C1=S  78.5 ± 0.7  -7.7 ± 0.6
CC1=C2CCC2OCS1>>C=O.CC(=S)C1=CCC1  35.1 ± 0.7  26.0 ± 0.7
CC1=C2CCC2OCS1>>C=C.CC1=C=COCS1  67.4 ± 0.7  53.6 ± 0.6
CC1=C2CCC2OCS1>>COC1=C(C(C)=S)CC1  83.8 ± 2.1  7.2 ± 0.7